Calculated reaction energies (electronic energies, gas phase; reactants and products apart; closed-shell steps only; machine-learned potential, ±0.6 kcal/mol)

Reactant: C#[N+][O-].CC(Br)C1CC1
Product: C=CC1CC1.O/N=C\Br
Reaction energy: -4.2 kcal/mol

Reactant: C#[N+][O-].CC(Br)C1CC1
Product: C[C@H](Br)[C@H]1C=NOCC1
Reaction energy: -47.0 kcal/mol

Reactant: C#[N+][O-].CC(Br)C1CC1
Product: C#N.C=C.CC(Br)C=O
Reaction energy: -36.8 kcal/mol

---

Reactant: CC(=O)CC(Br)CC(C)=O
Product: CC1=C[C@H](Br)C[C@](C)(O)O1
Reaction energy: 0.9 kcal/mol

Reactant: CC(=O)CC(Br)CC(C)=O
Product: Br.CC(=O)/C=C/CC(C)=O
Reaction energy: 20.6 kcal/mol

Reactant: CC(=O)CC(Br)CC(C)=O
Product: CC(=O)CC(Br)/C=C(/C)O
Reaction energy: 6.9 kcal/mol

Reactant: CC(=O)CC(Br)CC(C)=O
Product: CC(=O)CC(CBr)C(C)=O
Reaction energy: 0.0 kcal/mol

Reactant: CC(=O)CC(Br)CC(C)=O
Product: C=C(O)CC(Br)CC(C)=O
Reaction energy: 12.4 kcal/mol

---

Reactant: C=P.CN(C)CCBr
Product: CPCN(C)CCBr
Reaction energy: -27.4 kcal/mol

Reactant: C=P.CN(C)CCBr
Product: CN(C)PCCCBr
Reaction energy: -36.4 kcal/mol

Reactant: C=P.CN(C)CCBr
Product: C=[PH](Br)CCN(C)C
Reaction energy: -20.6 kcal/mol

Reactant: C=P.CN(C)CCBr
Product: CCPN(C)CCBr
Reaction energy: -37.2 kcal/mol

Reactant: C=P.CN(C)CCBr
Product: C=PBr.CCN(C)C
Reaction energy: -22.7 kcal/mol

---

Reactant: C=CO.COCCBr
Product: CC(O)COCCBr
Reaction energy: -25.2 kcal/mol

Reactant: C=CO.COCCBr
Product: CCC(O)OCCBr
Reaction energy: -33.1 kcal/mol

---

Reactant: N=CC(C#CF)(N=O)C(=O)Br
Product: O=Nc1c(C(=O)Br)c[nH]c1F
Reaction energy: -70.8 kcal/mol

Reactant: N=CC(C#CF)(N=O)C(=O)Br
Product: N=CC1=C=C(F)OC1(Br)N=O
Reaction energy: 13.4 kcal/mol

Reactant: N=CC(C#CF)(N=O)C(=O)Br
Product: N=C=C(C#CF)C(=O)Br.N=O
Reaction energy: 20.5 kcal/mol

---

Reactant: C=NC1(N)CC=N1
Product: C=C/N=C(/N)N=C
Reaction energy: -15.4 kcal/mol

Reactant: C=NC1(N)CC=N1
Product: C#N.C=NC(=C)N
Reaction energy: -0.3 kcal/mol

Reactant: C=NC1(N)CC=N1
Product: NC1=NCN=CC1
Reaction energy: -36.6 kcal/mol

Reactant: C=NC1(N)CC=N1
Product: C#N.NC1=NCC1
Reaction energy: -3.6 kcal/mol

---

Reactant: N#CCCCBr.O
Product: N=C(O)CCCBr
Reaction energy: -9.2 kcal/mol

Reactant: N#CCCCBr.O
Product: O/N=C/CCCBr
Reaction energy: 32.8 kcal/mol

---

Reactant: CB1OCC=C=C1O
Product: C=CC#CO.CB=O
Reaction energy: 3.6 kcal/mol

Reactant: CB1OCC=C=C1O
Product: CB1OC=C=CCO1
Reaction energy: -29.6 kcal/mol